Calculated start, saddle point and product (electronic energies, gas phase; machine-learned potential, ±0.6 kcal/mol)

CNC(C)C(=O)C(=S)Cl → CC1C(=O)C(=S)N1C.Cl (loss of hydrogen chloride)

17
reactant, positions in Å
C 1.11 0.18 1.77
N 0.54 -0.57 0.66
C -0.65 0.03 0.10
C -1.54 -1.04 -0.53
C -0.28 1.06 -0.96
O -1.04 1.91 -1.34
C 1.11 0.96 -1.57
S 2.29 1.99 -1.25
Cl 1.21 -0.33 -2.73
H 1.96 -0.35 2.18
H 0.39 0.37 2.58
H 1.46 1.15 1.41
H 0.35 -1.52 0.94
H -1.24 0.58 0.84
H -1.93 -1.70 0.24
H -2.38 -0.57 -1.04
H -0.98 -1.63 -1.25

17
transition state, 15 kcal/mol above the reactant
C 1.23 0.05 1.58
N 0.67 -0.05 0.23
C -0.79 0.28 -0.02
C -1.74 -0.88 -0.14
C -0.36 1.10 -1.25
O -0.95 1.71 -2.08
C 1.09 0.99 -0.82
S 2.44 1.82 -0.87
Cl 0.91 -1.30 -2.23
H 2.30 -0.07 1.51
H 0.80 -0.74 2.19
H 0.99 1.02 2.00
H 0.88 -0.94 -0.30
H -1.10 0.99 0.76
H -1.87 -1.39 0.82
H -2.71 -0.49 -0.45
H -1.38 -1.58 -0.89

17
product, -7 kcal/mol relative to the reactant
C 1.11 -0.18 1.45
N 0.43 0.49 0.38
C -1.02 0.74 0.18
C -1.86 -0.50 0.01
C -0.54 1.42 -1.13
O -1.08 1.97 -2.04
C 0.90 1.04 -0.76
S 2.39 1.16 -1.41
Cl 1.71 -2.40 -1.22
H 2.18 -0.11 1.26
H 0.82 -1.23 1.49
H 0.87 0.30 2.40
H 2.16 -1.19 -1.38
H -1.42 1.43 0.91
H -1.95 -1.04 0.96
H -2.86 -0.22 -0.31
H -1.43 -1.17 -0.73

Bond lengths, start to saddle to product (Å; atoms in order): N2–H13 1.01, 1.06, 2.99; C7–Cl9 1.73, 2.70, 3.57; N2–C7 2.76, 1.53, 1.35; Cl9–H13 3.95, 1.96, 1.29